Calculated reactions, lowest barriers found (gas phase, electronic energies; reactants and products apart)

Reactant: C/N=C\OC=S.N=C/C=N/O
Product: C/N=C\O/N=C/C=N.OC=S
Reaction energy: -0.33 ± 0.03 eV
Barrier: 1.30 ± 0.03 eV

Reactant: CC(=O)C(O)CO
Product: C/C(O)=C\O.C=O
Reaction energy: 1.65 ± 0.01 eV
Barrier: 1.96 ± 0.01 eV

Reactant: CC(=O)C(O)CO
Product: C[C@@]1(O)OC[C@@H]1O
Reaction energy: 0.67 ± 0.01 eV
Barrier: 2.30 ± 0.01 eV

Reactant: CC(=O)C(O)CO
Product: C[C@@]1(O)O[C@@H]1CO
Reaction energy: 0.96 ± 0.01 eV
Barrier: 2.43 ± 0.01 eV

Reactant: CC(=O)C(O)CO
Product: C[C@@]1(O)O[C@H]1CO
Reaction energy: 0.96 ± 0.01 eV
Barrier: 2.44 ± 0.01 eV

Reactant: CC(=O)C(O)CO
Product: C=C(O)C(C)=O.O
Reaction energy: 0.28 ± 0.01 eV
Barrier: 2.95 ± 0.01 eV

Reactant: CC(=O)C(O)CO
Product: C=C(O)C(O)CO
Reaction energy: 0.65 ± 0.01 eV
Barrier: 3.20 ± 0.01 eV

Reactant: CC(=O)C(O)CO
Product: CC=O.O/C=C/O
Reaction energy: 1.51 ± 0.01 eV
Barrier: 3.24 ± 0.01 eV

Reactant: CC(=O)C(O)CO
Product: CC(=O)CC=O.O
Reaction energy: 0.32 ± 0.01 eV
Barrier: 3.31 ± 0.01 eV

Reactant: CC(=O)C(O)CO
Product: C/C(O)=C(\O)CO
Reaction energy: 0.61 ± 0.01 eV
Barrier: 3.33 ± 0.01 eV

Reactant: CC(=O)C(O)CO
Product: C=O.CC(=O)CO
Reaction energy: 1.02 ± 0.01 eV
Barrier: 4.16 ± 0.01 eV

Reactant: CC(=O)C(O)CO
Product: CC=O.O=CCO
Reaction energy: 1.00 ± 0.01 eV
Barrier: 4.62 ± 0.01 eV

Reactant: CC(=O)C(O)CO
Product: CC(=O)C=O.CO
Reaction energy: 1.09 ± 0.01 eV
Barrier: 4.68 ± 0.01 eV

Reactant: C#CNOCC(Cl)=C=O
Product: C=C=N.O=C=C(Cl)C=O
Reaction energy: -2.19 ± 0.03 eV
Barrier: 1.09 ± 0.03 eV